Calculated reactions (gas phase, electronic energies; reactants and products apart; closed-shell steps only; machine-learned potential)

CON1[CH2:1][CH:2]1C(=O)Br → CO[N+](=[CH2:1])/[CH:2]=C(/[O-])Br (ring opening): broken C1-C2; activation energy 169 ± 2 kJ/mol, energy change 54 ± 2 kJ/mol

CON1C[CH:1]1[C:2](=O)[Br:3] → CON1C[C:1]1=[C:2]=O.[BrH:3] (loss of hydrogen bromide): broken C1-H4, C2-Br3; formed Br3-H4; activation energy 192 ± 3 kJ/mol, energy change 186 ± 3 kJ/mol

C[O:1][N:2]1C[CH:3]1C(=O)Br → C[OH:1].O=C(Br)[C:3]1=[N:2]C1 (loss of methanol): broken O1-N2, C3-H4; formed O1-H4; activation energy 249 ± 2 kJ/mol, energy change -2 ± 2 kJ/mol

C[O:1][N:2]1C[CH:3]1[C:4](=O)Br → C1[N:2]=[CH:3]1.C[O:1][C:4](=O)Br (fragmentation): broken O1-N2, C3-C4; formed O1-C4; activation energy 251 ± 3 kJ/mol, energy change -38 ± 2 kJ/mol

C=C1NC=NC1(N=[O:1])N[PH2:2] → C=C1NC=NC1([N-][OH:1])[NH+]=[PH:2] ([1,5] hydrogen shift): broken P2-H3; formed O1-H3; activation energy 109 ± 3 kJ/mol, energy change 72 ± 9 kJ/mol

C=C1N[CH:1]=N[C:2]1(N=O)[NH:3][PH2:4] → C=C1N[CH2:1]N=[C:2]1N=O.[NH:3]=[PH:4] (fragmentation): broken C2-N3, P4-H5; formed C1-H5; activation energy 212 ± 3 kJ/mol, energy change 146 ± 9 kJ/mol

CC[S:1][C@@H:2]1C[C@@H](C)CO[NH:3]1 → CC1CO[N:3]=[CH:2]C1.CC[SH:1] (fragmentation): broken S1-C2, N3-H4; formed S1-H4; activation energy 198 ± 3 kJ/mol, energy change 50 ± 3 kJ/mol

CC[S:1][C@@H:2]1C[C@@H](C)C[O:3][NH:4]1 → CC[S:1][NH:4][C@@H:2]1C[C@@H](C)C[O:3]1 (rearrangement): broken S1-C2, O3-N4; formed S1-N4, C2-O3; activation energy 231 ± 3 kJ/mol, energy change -106 ± 3 kJ/mol

CCS[C@@H]1C[C@@H:1](C)[CH2:2][O:3]N1 → CCSC(C[C:1](C)=[CH2:2])N[OH:3] (rearrangement): broken C1-H4, C2-O3; formed O3-H4; activation energy 344 ± 3 kJ/mol, energy change 50 ± 3 kJ/mol

CC1=C[C@H:1](C)[C@@:2]1(C)F → CC(/C=[CH:1]/C)=[C:2](/C)F (ring opening): broken C1-C2; activation energy 140 ± 2 kJ/mol, energy change -32 ± 2 kJ/mol

CC1=[CH:1][C@H](C)[C@@:2]1(C)[F:3] → CC1=[C:2](C)[C@@H](C)[C@@H:1]1[F:3] ([1,3] shift of a group): broken C2-F3; formed C1-F3; activation energy 245 ± 2 kJ/mol, energy change -2 ± 2 kJ/mol

S=C1CO[C:1]2(C[NH:2]2)[O:3]1 → S=C(CO[C:1]1=[N:2]C1)[OH:3] (rearrangement): broken C1-O3, N2-H4; formed O3-H4; activation energy 168 ± 2 kJ/mol, energy change 68 ± 2 kJ/mol

S=[C:1]1CO[C:2]2(C[NH:3]2)[O:4]1 → S=[C:1]1CO[C:2](=[O:4])C[NH:3]1 (rearrangement): broken C1-O4, C2-N3; formed C1-N3; activation energy 259 ± 2 kJ/mol, energy change -178 ± 2 kJ/mol

C1NC12OC(=[S:1])[CH2:2]O2 → C1NC12OC([SH:1])=[CH:2]O2 ([1,3] hydrogen shift): broken C2-H3; formed S1-H3; activation energy 282 ± 2 kJ/mol, energy change 60 ± 2 kJ/mol

S=[C:1]1CO[C:2]2(N[CH2:3]2)[O:4]1 → S=[C:1]1CO[C:2](=[O:4])N[CH2:3]1 (rearrangement): broken C1-O4, C2-C3; formed C1-C3; activation energy 283 ± 2 kJ/mol, energy change -160 ± 2 kJ/mol

S=C1C[O:1][C:2]2(C[NH:3]2)O1 → S=C(C[OH:1])O[C:2]1=[N:3]C1 (rearrangement): broken O1-C2, N3-H4; formed O1-H4; activation energy 285 ± 2 kJ/mol, energy change 106 ± 2 kJ/mol

C[CH:1]1[CH2:2][N:3](C#N)[C:4]1=O → C[CH:1]=[CH2:2].N#C[N:3]=[C:4]=O (retro-[2+2] cycloaddition): broken C1-C4, C2-N3; activation energy 203 ± 2 kJ/mol, energy change 69 ± 2 kJ/mol

CC1C[N:1](C#[N:2])[C:3]1=O → CC1C[N:1]=C=[N:2][C:3]1=O ([1,3] shift of a group): broken N1-C3; formed N2-C3; activation energy 214 ± 2 kJ/mol, energy change 87 ± 2 kJ/mol

C[CH:1]1[CH2:2][N:3](C#N)[C:4]1=O → C[CH:1]=[C:4]=O.N#C[N:3]=[CH2:2] (retro-[2+2] cycloaddition): broken C1-C2, N3-C4; activation energy 247 ± 2 kJ/mol, energy change 159 ± 2 kJ/mol

C[CH:1]1C[N:2](C#N)[C:3]1=O → C[C:1](C[NH:2]C#N)=[C:3]=O (rearrangement): broken C1-H4, N2-C3; formed N2-H4; activation energy 308 ± 2 kJ/mol, energy change 58 ± 2 kJ/mol

CC1[CH2:1][N:2](C#N)[C:3]1=O → CC(/[CH:1]=[N:2]/C#N)[CH:3]=O (rearrangement): broken C1-H4, N2-C3; formed C3-H4; activation energy 315 ± 2 kJ/mol, energy change 43 ± 2 kJ/mol

C[CH:1]1CN(C#N)C1=[O:2] → C[C:1]1=C([OH:2])N(C#N)C1 ([1,3] hydrogen shift): broken C1-H3; formed O2-H3; activation energy 380 ± 2 kJ/mol, energy change 119 ± 2 kJ/mol

C=C1C(=O)[N:2]=[CH:1]1.CP1=C([CH3:3])[C:4]=1Cl → C=C1C(=O)[NH:2][C@@H:1]1[C@:4]1(Cl)C(=[CH2:3])P1C (addition): broken C3-H5; formed C1-C4, N2-H5; activation energy 111 ± 4 kJ/mol, energy change -163 ± 4 kJ/mol

CP1=C([CH3:3])[C:4]=1Cl.O=C1N=C[C:2]1=[CH2:1] → CP1C(=[CH2:3])[C@:4]1(Cl)[C@:2]1([CH3:1])C=NC1=O (addition): broken C3-H5; formed C1-H5, C2-C4; activation energy 150 ± 4 kJ/mol, energy change -125 ± 4 kJ/mol

C=C1C=N[C:1]1=[O:2].CP1=C([CH3:3])[C:4]=1Cl → C=C1C=N[C@:1]1([OH:2])[C@@:4]1(Cl)C(=[CH2:3])P1C (addition): broken C3-H5; formed C1-C4, O2-H5; activation energy 165 ± 4 kJ/mol, energy change -58 ± 4 kJ/mol

N#CC1=CO[CH:1]([NH2:2])[O:3]1 → N#C/C(=C/O[CH:1]=[NH:2])[OH:3] (rearrangement): broken C1-O3, N2-H4; formed O3-H4; activation energy 109 ± 2 kJ/mol, energy change 10 ± 2 kJ/mol

N#C[C:1]1=[CH:2]OC(N)O1 → N#C[C@@H:1]1O[C@@H](N)O[C:2]1 ([1,2] hydrogen shift): broken C2-H3; formed C1-H3; activation energy 277 ± 2 kJ/mol, energy change 166 ± 2 kJ/mol